Easiest reactions found, calculated (electronic energies, gas phase; products apart; closed-shell steps only; ±0.6 kcal/mol)

Reactant: CC(=N)C1=CCC1O
Product: C=C/C(=C/O)C(C)=N
Barrier: 27 kcal/mol
Reaction energy: -18 kcal/mol

Reactant: CC(=N)C1=CCC1O
Product: CC(N)=C=CCC=O
Barrier: 33 kcal/mol
Reaction energy: +3 kcal/mol

Reactant: CC(=N)C1=CCC1O
Product: C=C/C(=C\O)C(C)=N
Barrier: 41 kcal/mol
Reaction energy: -9 kcal/mol

Reactant: CC(=N)C1=CCC1O
Product: CC(=N)/C=C/CC=O
Barrier: 76 kcal/mol
Reaction energy: -15 kcal/mol

Reactant: CC(=N)C1=CCC1O
Product: C/C=C(\C=O)C(C)=N
Barrier: 77 kcal/mol
Reaction energy: -17 kcal/mol

Reactant: O=CC#CC#CBr
Product: O=C=C=C=C=CBr
Barrier: 67 kcal/mol
Reaction energy: -6 kcal/mol

Reactant: C1=C[C@H]2C[C@@H]2NS1
Product: N=CC/C=C/C=S
Barrier: 7 kcal/mol
Reaction energy: -39 kcal/mol

Reactant: C=CON(C)C(N)S
Product: C=NC(N)S.CC=O
Barrier: 30 kcal/mol
Reaction energy: -26 kcal/mol

Reactant: C=CON(C)C(N)S
Product: C=CO[NH+](C)C(N)[S-]
Barrier: 31 kcal/mol
Reaction energy: +20 kcal/mol

Reactant: C=CON(C)C(N)S
Product: C/N=C(/N)S.CC=O
Barrier: 31 kcal/mol
Reaction energy: -40 kcal/mol

Reactant: C=CON(C)C(N)S
Product: C=CON(C)C=N.S
Barrier: 32 kcal/mol
Reaction energy: +11 kcal/mol

Reactant: C=CON(C)C(N)S
Product: C=CON(C)C([NH3+])[S-]
Barrier: 35 kcal/mol
Reaction energy: +17 kcal/mol

Reactant: C=CON(C)C(N)S
Product: C/N=C(\N)S.CC=O
Barrier: 35 kcal/mol
Reaction energy: -39 kcal/mol

Reactant: C=CON(C)C(N)S
Product: C=COC(N)N(C)S
Barrier: 44 kcal/mol
Reaction energy: -24 kcal/mol

Reactant: C=CON(C)C(N)S
Product: C[C@H]1N[C@H](S)N(C)O1
Barrier: 59 kcal/mol
Reaction energy: -15 kcal/mol